Substitution at carbon, calculated reaction energy and barrier (gas phase, electronic energies; relative to the pair in contact; products in contact; ±0.6 kcal/mol)

reaction energy, barrier in kcal/mol
C=[N+]([O-])[O-].N#CCCl → C=[N+]([O-])OCC#N.[Cl-]: -10, 16
C=[N+]([O-])[O-].N#CCCl → N#CCC[N+](=O)[O-].[Cl-]: -43, 16
C=[N+]([O-])[O-].FCCCCl → O=[N+]([O-])CCCCF.[Cl-]: -35, 23
Brc1ccccn1.C=[N+]([O-])[O-] → C=[N+]([O-])Oc1ccccn1.[Br-]: -20, 27